Easiest reactions found, calculated (electronic energies, gas phase; products apart; closed-shell steps only)

product, barrier, reaction energy (kcal/mol)

**OB(O)C(Br)CCC1CCC1**
Br/C=C/CC1CCC1.OBO	73.1 ± 0.8	36.8 ± 0.8

---

**C#CCCCC(Br)c1cccs1**
C=C=C.C=CC(Br)c1cccs1	59.1 ± 0.9	26.9 ± 0.9
C#CCC[C@H]1[C@H](Br)[C@@]12C=CCS2	90.1 ± 0.8	31.2 ± 0.8
C#C.C=CCC(Br)c1cccs1	114.8 ± 0.9	29.4 ± 0.8

---

**CS(=O)C(Br)CCCCl**
CSO.ClCC/C=C/Br	40.1 ± 0.6	21.1 ± 0.6
C[S+](O)[C-](Br)CCCCl	49.9 ± 0.6	28.0 ± 0.6
[CH2-][S+](O)C(Br)CCCCl	52.2 ± 0.6	29.6 ± 0.6
Br.CS(=O)/C=C/CCCl	60.5 ± 0.6	20.2 ± 0.7
Br.CS(=O)/C=C\CCCl	61.0 ± 0.7	22.7 ± 0.7
C=CCC(Br)S(C)=O.Cl	65.5 ± 0.7	19.0 ± 0.6
C[S+]([CH-]CCCCl)OBr	66.2 ± 2.1	57.3 ± 0.6
C=CCCl.C[S+](O)[CH-]Br	84.8 ± 0.6	55.9 ± 0.6

---

**C#CCC(Br)CC**
Br.C#C/C=C/CC	53.6 ± 0.5	19.7 ± 0.5
Br.C#CC/C=C/C	54.8 ± 0.5	21.7 ± 0.5
Br.C#CC/C=C\C	56.5 ± 0.5	23.4 ± 0.5
C/C=C\Br.C=C=C	63.8 ± 0.5	26.2 ± 0.5
CCC1C/C1=C/Br	68.4 ± 2.1	6.4 ± 0.5
C#CC(CC)CBr	73.0 ± 0.6	1.7 ± 0.5

---

**CC#CC(Br)CCOC(F)(F)F**
Br.C=C=C=CCCOC(F)(F)F	53.5 ± 0.9	30.4 ± 0.9
C=COC(F)(F)F.CC=C=CBr	63.9 ± 0.8	29.9 ± 0.8
C=CC(Br)C#CC.OC(F)(F)F	65.5 ± 0.8	16.9 ± 0.8

---

**CC(Br)CCCF**
Br.C/C=C/CCF	52.6 ± 0.5	22.2 ± 0.5
Br.C=CCCCF	55.4 ± 0.5	24.0 ± 0.5
C=CCC(C)Br.F	63.6 ± 0.5	13.7 ± 0.5
FCCCCCBr	70.7 ± 0.5	3.1 ± 0.5
CC(CBr)CCF	72.5 ± 0.6	1.8 ± 0.5

---

**CC(C)C(Br)CCS(C)(=O)=O**
Br.CC(C)=CCCS(C)(=O)=O	50.3 ± 0.8	20.3 ± 0.8
C=S(=O)(O)CCC(Br)C(C)C	63.6 ± 0.8	46.4 ± 0.8
CC(C)C(Br)CC=S(C)(=O)O	66.6 ± 0.8	45.1 ± 0.8
C=C(Br)C(C)C.C=S(C)(=O)O	90.5 ± 0.8	71.1 ± 0.8

---

**C#CCC(Br)CCSC**
Br.C#C/C=C/CCSC	54.2 ± 0.6	19.6 ± 0.7
Br.C#CC/C=C/CSC	54.5 ± 0.6	20.9 ± 0.7
C=C=C.CSC/C=C/Br	61.9 ± 0.6	26.1 ± 0.6
C#CC(Br)CCCSC	73.8 ± 0.7	4.0 ± 0.6

---

**C=CC(Br)CCCl**
Br.C=C/C=C/CCl	49.7 ± 0.5	18.2 ± 0.5
ClCC/C=C\CBr	49.9 ± 2.1	1.4 ± 0.5
C=CC(Br)C=C.Cl	63.4 ± 0.5	20.3 ± 0.5
C/C=C/Br.C=CCl	63.6 ± 0.5	27.6 ± 0.5
C=CCC(Br)CCl	66.7 ± 0.5	0.3 ± 0.5

---

**OB(O)CC[C@H](Br)[C@H]1CO1**
Br.OB(O)C/C=C/C1CO1	55.9 ± 0.7	19.8 ± 0.7
CC(=O)C(Br)CCB(O)O	60.7 ± 2.1	-27.9 ± 0.7
O=CCC(Br)CCB(O)O	61.1 ± 2.1	-23.2 ± 0.7
Br.OB(O)CC/C=C1/CO1	67.0 ± 0.7	30.1 ± 0.7
OC/C=C(\Br)CCB(O)O	67.1 ± 0.7	-8.3 ± 0.7

---

**ClC(Br)CCc1cccs1**
C=C(Cl)Br.C=C1CC=CS1	72.0 ± 0.7	48.8 ± 0.7
Cl[C@H](Br)[C@@H]1C[C@@]12C=CCS2	86.8 ± 0.7	29.1 ± 0.7
ClC(Br)C/C=C1/C=CCS1	97.1 ± 0.7	14.7 ± 0.7
S/C=C\C=C=CCC(Cl)Br	97.6 ± 0.7	49.7 ± 0.7
C=C=CC(=S)CCC(Cl)Br	109.2 ± 0.7	45.7 ± 0.7

---

**CC(=O)CCC(Br)P(C)C**
CC(=O)CCC(C)P(C)Br	51.8 ± 0.8	-13.6 ± 0.7
C/C(O)=C\CC(Br)P(C)C	68.5 ± 0.7	11.7 ± 0.7
C=C(O)CCC(Br)P(C)C	74.0 ± 0.7	12.2 ± 0.7
C[C-]1CCC(Br)[P+](C)(C)O1	85.9 ± 2.1	72.2 ± 2.1
C=CC(Br)P(C)C.CC=O	86.3 ± 0.7	31.7 ± 0.7